Computed reactions and their energies (electronic energies, gas phase; reactants and products apart; machine-learned potential, ±3 kJ/mol)

reaction, reaction energy (kJ/mol)
C1=CCC=C1.CC(=O)NCC#N>>CC(=O)NCC(=N)C1C=CC=C1  -44
C1=CCC=C1.CC(=O)NCC#N>>C[C@]1(NCC#N)O[C@@H]2C=C[C@H]1C2  +33
C1=CCC=C1.CC(=O)NCC#N>>CC(=O)NC=C=NC1C=CCC1  +43
C1=CCC=C1.CC(=O)NCC#N>>C=C(NCC#N)OC1CC=CC1  +48
C1=CCC=C1.CC(=O)NCC#N>>CC(=O)N[C@H](C#N)[C@H]1C=CCC1  -92
C1=CCC=C1.CC(=O)NCC#N>>N#CCNC(=O)CC1C=CCC1  -78
C1=CCC=C1.CC(=O)NCC#N>>CC(=O)N(CC#N)C1C=CCC1  -61
C1=CCC=C1.CC(=O)NCC#N>>CC(=O)N(CC#N)C1CC=CC1  -59
NC1(O)CC1=C=O>>N=C(O)CC=C=O  -130
NC1(O)CC1=C=O>>N=C(O)CC#CO  -14
NC1(O)CC1=C=O>>CC(=C=O)C(N)=O  -201
NC1(O)CC1=C=O>>N/C(O)=C1\CC1=O  -11
NC1(O)CC1=C=O>>N.O=C=C1CC1=O  +60
NC1(O)CC1=C=O>>NC1=C(C(=O)O)C1  -56
C/N=C/OCC=C(C)C>>C=CC(C)(C)N(C)C=O  -57
C/N=C/OCC=C(C)C>>CC(C)=CCN(C)C=O  -74
C/N=C/OCC=C(C)C>>CC(C)=CCO.[C-]#[N+]C  +101